Easiest reactions found, calculated (electronic energies, gas phase; products apart; closed-shell steps only)

From OC1=CCC1(S)CCl
→ O[C@@]12CC[C@]1(CCl)S2: barrier 47 ± 1 kcal/mol, ΔE -2 ± 1 kcal/mol
→ Cl.OC1=CCC(=S)C1: barrier 57 ± 1 kcal/mol, ΔE -9 ± 1 kcal/mol  (loss of hydrogen chloride)
→ C/C=C(/O)C(=S)CCl: barrier 66 ± 1 kcal/mol, ΔE -9 ± 1 kcal/mol
→ O/C=C/CC(=S)CCl: barrier 75 ± 1 kcal/mol, ΔE -4 ± 1 kcal/mol
→ O=C=CCC(S)CCl: barrier 77 ± 1 kcal/mol, ΔE -11 ± 1 kcal/mol

---

From BN(F)[C@@]12O[C@@H]1C(=O)[C@H]2[SiH3]
→ BN(F)/C(=C\[SiH3])OC=C=O: barrier 30 ± 1 kcal/mol, ΔE 1 ± 1 kcal/mol
→ BN(F)[C@]12C=C(O[SiH3])[C@H]1O2: barrier 44 ± 1 kcal/mol, ΔE 5 ± 1 kcal/mol  ([1,3] shift of a group)
→ BN1[C@H]([SiH3])C(=O)[C@H]2O[C@]21F: barrier 60 ± 2 kcal/mol, ΔE -66 ± 1 kcal/mol

---

From CNNC#CC1(Cl)NC1=O
→ CN[NH+]=C=C=C(Cl)C(=N)[O-]: barrier 15 ± 1 kcal/mol, ΔE 8 ± 1 kcal/mol  (ring opening)
→ C=N.N=C=CC1(Cl)NC1=O: barrier 34 ± 1 kcal/mol, ΔE -19 ± 1 kcal/mol

---

From C#C[C@@]1(N=C=O)C[C@@H]1C
→ C#C/C(CC=C)=N/C=O: barrier 46 ± 1 kcal/mol, ΔE 11 ± 1 kcal/mol
→ CC1CC1=C=COC#N: barrier 55 ± 1 kcal/mol, ΔE 35 ± 1 kcal/mol  ([3,3] sigmatropic shift)
→ C=C=C(CC=C)N=C=O: barrier 56 ± 1 kcal/mol, ΔE -7 ± 1 kcal/mol
→ C#CC(/C=C\C)=N/C=O: barrier 64 ± 2 kcal/mol, ΔE 10 ± 1 kcal/mol
→ C#CC1=CC1C.N#CO: barrier 76 ± 1 kcal/mol, ΔE 63 ± 1 kcal/mol

---

From CN[C@@H]1N=C(N)C(=O)C[C@H]1C
→ C/N=C\C(C)CC(=O)C(=N)N: barrier 57 ± 1 kcal/mol, ΔE 15 ± 1 kcal/mol
→ CCCC(=O)/C(N)=N\C=N/C: barrier 98 ± 1 kcal/mol, ΔE 16 ± 1 kcal/mol

---

From C[C@@H]1C[C@@H]2CO[C@H]1O2
→ CC1=COCC(O)C1: barrier 66 ± 1 kcal/mol, ΔE 2 ± 1 kcal/mol
→ C[C@@H]1CC=CO[C@H]1O: barrier 75 ± 1 kcal/mol, ΔE -3 ± 1 kcal/mol
→ C[C@H]1CO[C@@H](C=O)C1: barrier 76 ± 1 kcal/mol, ΔE 2 ± 1 kcal/mol
→ C[C@@H]1C=CCO[C@H]1O: barrier 78 ± 1 kcal/mol, ΔE 1 ± 1 kcal/mol